[R]C=C with formonitrile oxide ([3+2] cycloaddition): calculated barriers against R (gas phase, no zero-point energy; relative to separate molecules; lowest routes found)

R = carboxy: C#[N+][O-].C=CC(=O)O → O=C(O)C1C=NOC1

| R | barrier (kcal/mol) | reaction energy (kcal/mol) |
|---|---|---|
| silyl | 10.9 ± 0.5 | -43.8 ± 0.4 |
| carboxy | 11.2 ± 0.6 | -42.0 ± 0.6 |
| carbamoyl | 11.2 ± 0.6 | -43.8 ± 0.6 |
| methoxymethyl | 11.4 ± 0.6 | -45.9 ± 0.6 |
| difluoromethyl | 11.9 ± 0.6 | -45.1 ± 0.6 |
| dimethylphosphino | 12.3 ± 0.6 | -45.4 ± 0.6 |
| 4-cyanophenyl | 12.6 ± 0.9 | -42.1 ± 0.9 |
| 4-methylphenyl | 12.8 ± 0.8 | -42.8 ± 0.8 |
| ethynyl | 13.6 ± 0.6 | -40.9 ± 0.5 |
| bromo | 13.9 ± 0.5 | -45.5 ± 0.4 |
| hydroxy | 16.7 ± 0.5 | -41.0 ± 0.4 |